Computed barriers and reaction energies (electronic energies, gas phase; products apart; closed-shell steps only)

reactant: CS[C@@H:4]1[CH2:1][CH2:2][C@H:3]1[Si](C)(C)C
product: CS/[CH:4]=[CH:3]/[Si](C)(C)C.[CH2:1]=[CH2:2]
bonds: broken C1–C4, C2–C3
reaction energy: 20 ± 1 kcal/mol
barrier: 61 ± 2 kcal/mol

reactant: C[Si](C)(C)[C@@H:1]1CC[C@H:2]1[S:3]C
product: C[SH:3].C[Si](C)(C)[C:1]1=[CH:2]CC1
bonds: broken C1–H4, C2–S3; formed S3–H4
reaction energy: 26 ± 1 kcal/mol
barrier: 71 ± 1 kcal/mol

reactant: CS[C@@H:2]1CC[C@H:1]1[Si:3](C)(C)[CH3:4]
product: CS[C@@H:2]1CC[C@@H:1]([CH3:4])[Si:3]1(C)C
bonds: broken C1–C2, Si3–C4; formed C1–C4, C2–Si3
reaction energy: -16 ± 1 kcal/mol
barrier: 99 ± 2 kcal/mol

reactant: O=S(C1CCC1)([CH3:1])=[O:2]
product: O=S(C1CCC1)(=[CH2:1])[OH:2]
bonds: broken C1–H3; formed O2–H3
reaction energy: 46 ± 1 kcal/mol
barrier: 63 ± 1 kcal/mol

reactant: CS(=O)([CH:1]1CCC1)=[O:2]
product: CS(=O)(=[C:1]1CCC1)[OH:2]
bonds: broken C1–H3; formed O2–H3
reaction energy: 54 ± 1 kcal/mol
barrier: 67 ± 1 kcal/mol

reactant: CS(=O)(=O)[CH:4]1[CH2:1][CH2:2][CH2:3]1
product: CS(=O)(=O)[CH:4]=[CH2:1].[CH2:2]=[CH2:3]
bonds: broken C1–C2, C3–C4
reaction energy: 27 ± 1 kcal/mol
barrier: 70 ± 2 kcal/mol

reactant: CS(=O)([CH:1]1CC[CH2:2]1)=[O:3]
product: CS1(=O)=[CH:1]CC[CH2:2][O:3]1
bonds: broken C1–C2; formed C2–O3
reaction energy: 37 ± 1 kcal/mol
barrier: 84 ± 2 kcal/mol

reactant: C[S:2](=O)(C1C[CH2:1]C1)=[O:3]
product: C[S:2]1(=O)([OH:3])C2C[CH:1]1C2
bonds: broken C1–H4; formed C1–S2, O3–H4
reaction energy: 76 ± 1 kcal/mol
barrier: 87 ± 1 kcal/mol

reactant: CO[C@@H:2]1C[CH2:1][C@H:3]1C(C)=O
product: CO[CH2:2]C/[CH:1]=[CH:3]/C(C)=O
bonds: broken C1–H4, C2–C3; formed C2–H4
reaction energy: -2 ± 1 kcal/mol
barrier: 67 ± 1 kcal/mol

reactant: CO[C@@H:1]1CC[C@H:2]1[C:3](C)=O
product: CO[C:1]1=[CH:2]CC1.C[CH:3]=O
bonds: broken C1–H4, C2–C3; formed C3–H4
reaction energy: 30 ± 1 kcal/mol
barrier: 73 ± 1 kcal/mol

reactant: CO[C@@H]1CC[C@H:1]1[C:2](=O)[CH3:3]
product: COC1CC[CH2:1]1.O=[C:2]=[CH2:3]
bonds: broken C1–C2, C3–H4; formed C1–H4
reaction energy: 31 ± 1 kcal/mol
barrier: 90 ± 1 kcal/mol